Easiest reactions found, calculated (gas phase, electronic energies; closed-shell steps only)

{"reactant": "CC1CCSC(=S)C1", "reactions_kcal_mol": [{"product": "CC1C=C(S)SCC1", "barrier": 56.2, "reaction_energy": 5.5, "error": 0.6, "type": "[1,3] hydrogen shift"}, {"product": "C=CC(C)CC(=S)S", "barrier": 62.5, "reaction_energy": 19.6, "error": 0.6}, {"product": "C=C(S)SC/C=C/C", "barrier": 64.5, "reaction_energy": 28.1, "error": 0.6}, {"product": "CC(CC=S)CC=S", "barrier": 71.9, "reaction_energy": 27.3, "error": 0.6}, {"product": "CC(C=C=S)CCS", "barrier": 72.5, "reaction_energy": 28.3, "error": 2.1}, {"product": "C[C@@H]1C[C@@]2(S)SC[C@@H]12", "barrier": 88.4, "reaction_energy": 27.2, "error": 0.6}]}